Loss of methanol: 10 computed examples (gas phase, electronic energies; products apart; closed-shell steps only; from a machine-learned potential)

(barrier, reaction energy; kcal/mol)
COC1(O)OCC1(C)C>>CC1(C)COC1=O.CO  38.8 ± 0.4  1.2 ± 0.4
C=CCOC(O)OC>>C=CCOC=O.CO  40.4 ± 0.3  1.8 ± 0.3
CO/C(O)=C\C(C)Cl>>CC(Cl)C=C=O.CO  45.3 ± 0.6  15.2 ± 0.6
CCN/C(OC)=C(/S)CP>>CCN=C=C(S)CP.CO  56.2 ± 0.7  23.9 ± 0.7
C=CC(C)(N=C)OC>>C=CC(=C)N=C.CO  60.9 ± 0.6  15.9 ± 0.6
COC1C=N/C(=C/Br)C1>>Br/C=C1\C=CC=N1.CO  63.9 ± 0.7  10.4 ± 0.6
C=C(C)OC(N)N(C)OC>>C=NC(N)OC(=C)C.CO  64.4 ± 0.7  -14.7 ± 0.7
C=C(C)C(C)(CF)OC>>C=C(C)C(=C)CF.CO  67.5 ± 0.6  15.6 ± 0.6
COC(C)(OC=O)SC>>C=C(OC=O)SC.CO  77.6 ± 0.6  23.4 ± 0.7
CO/C(Cl)=C/CC(C)C>>CC(C)CC#CCl.CO  82.0 ± 0.6  37.3 ± 0.6